Computed activation energies (electronic energies, gas phase; closed-shell steps only; from a machine-learned potential)

reactant: O=C(O)COC(=S)Cc1ccc(C(F)(F)F)cc1
product: C=C(O)OSC(=O)Cc1ccc(C(F)(F)F)cc1
barrier: 58 ± 2 kcal/mol

reactant: O=C(O)COC(=S)Cc1ccc(C(F)(F)F)cc1
product: [O-]/C(O)=C\OC(=[SH+])Cc1ccc(C(F)(F)F)cc1
barrier: 59 ± 1 kcal/mol

* * *

reactant: CC(=O)NCOC(=S)CCF
product: CC(=O)NCO/C(S)=C/CF
barrier: 63 ± 1 kcal/mol

reactant: CC(=O)NCOC(=S)CCF
product: CC(=O)NC=O.FCCC=S
barrier: 63 ± 1 kcal/mol

reactant: CC(=O)NCOC(=S)CCF
product: C=O.CC(=O)NC(=S)CCF
barrier: 64 ± 1 kcal/mol

reactant: CC(=O)NCOC(=S)CCF
product: C=C(O)NCOC(=S)CCF
barrier: 76 ± 1 kcal/mol

reactant: CC(=O)NCOC(=S)CCF
product: C.O=C=NCOC(=S)CCF
barrier: 96 ± 1 kcal/mol